Reactions found by calculation (electronic energies, gas phase; reactants and products apart; closed-shell steps only; from a machine-learned potential)

reactant: NOCC1[N:3]=[N:4]1.P[CH:1]1N=[CH:2]1
product: NOC[C@@H]1[NH:3][N:4]1[C@@H:2]1N=[C:1]1P
bonds: broken C1–H5; formed C2–N4, H5–N3
reaction energy: -21.1 ± 0.7 kcal/mol
barrier: 23.9 ± 0.7 kcal/mol

reactant: NOC[CH:3]1N=[N:4]1.PC1[CH:1]=[N:2]1
product: NOC[C:3]1=N[N:4]1[C@H:1]1[C@H](P)[NH:2]1
bonds: broken C3–H5; formed C1–N4, N2–H5
reaction energy: -14.5 ± 0.7 kcal/mol
barrier: 29.4 ± 0.7 kcal/mol

reactant: C[C:3](C)([CH2:1][Br:2])[CH3:4]
product: C[C:3](C)([CH2:1][CH3:4])[Br:2]
bonds: broken C1–Br2, C3–C4; formed C1–C4, Br2–C3
reaction energy: -1.4 ± 0.4 kcal/mol
barrier: 61.9 ± 0.5 kcal/mol

reactant: C[C:2](C)([CH2:1]Br)[CH3:3]
product: Br[CH3:1].C[C:2](C)=[CH2:3]
bonds: broken C1–C2, C3–H4; formed C1–H4
reaction energy: 25.0 ± 0.4 kcal/mol
barrier: 92.7 ± 2.0 kcal/mol

reactant: C[C:2](C)([CH2:1]Br)[CH3:3]
product: C[CH:2](C)[CH2:3][CH2:1]Br
bonds: broken C1–C2, C3–H4; formed C1–C3, C2–H4
reaction energy: 2.3 ± 0.4 kcal/mol
barrier: 132.8 ± 0.6 kcal/mol

reactant: BrCC[NH2:1].[CH:2]#[N:3]
product: BrCC[NH:1][CH:2]=[NH:3]
bonds: broken N1–H4; formed N1–C2, H4–N3
reaction energy: -16.5 ± 0.4 kcal/mol
barrier: 52.4 ± 0.5 kcal/mol

reactant: COC(C=[CH2:4])=[CH2:3].FC(F)(F)[c:1]1ccc(CBr)c[cH:2]1
product: COC1=C[CH2:4][C@:1]2(C(F)(F)F)C=CC(CBr)=C[C@@H:2]2[CH2:3]1
bonds: formed C1–C4, C2–C3
reaction energy: -6.4 ± 1.3 kcal/mol
barrier: 37.5 ± 1.3 kcal/mol

reactant: C=C(OC)[CH:3]=[CH2:4].FC(F)(F)c1ccc([CH2:1]Br)[cH:2]c1
product: C=C(OC)[CH2:3][CH2:4][CH:2]1C=C(C(F)(F)F)C=C/C1=[CH:1]/Br
bonds: broken C1–H5; formed C2–C4, H5–C3
reaction energy: 5.5 ± 1.3 kcal/mol
barrier: 46.9 ± 1.3 kcal/mol

reactant: BrC1=[N:2]N2SN2C1=[S:1].C=C(CC)[BH:3]C
product: C=C(CC)[B:3](C)[N:2]1C(Br)=C([SH:1])N2SN21
bonds: broken B3–H4; formed S1–H4, N2–B3
reaction energy: -46.2 ± 1.0 kcal/mol
barrier: 31.4 ± 1.0 kcal/mol

reactant: BrCCC(=[O:1])[OH:2].[CH:3]#[N:4]
product: BrCCC([O:1][CH:3]=[NH:4])=[O:2]
bonds: broken O2–H5; formed O1–C3, H5–N4
reaction energy: -3.6 ± 0.6 kcal/mol
barrier: 23.6 ± 0.6 kcal/mol

reactant: OC([CH2:1]CBr)=[O:2].[CH:3]#[N:4]
product: O/C(=[CH:1]/CBr)[O:2][CH:3]=[NH:4]
bonds: broken C1–H5; formed O2–C3, H5–N4
reaction energy: 19.5 ± 0.6 kcal/mol
barrier: 46.5 ± 0.6 kcal/mol

reactant: N#[CH:3].O[C:1](CCBr)=[O:2]
product: N#[C:3][C:1](O)(CCBr)[OH:2]
bonds: broken C3–H4; formed C1–C3, O2–H4
reaction energy: 2.3 ± 0.6 kcal/mol
barrier: 54.1 ± 0.6 kcal/mol

reactant: N#[CH:3].O=[C:1](CCBr)[OH:2]
product: N#[C:3][C:1](=O)CCBr.[OH2:2]
bonds: broken C1–O2, C3–H4; formed C1–C3, O2–H4
reaction energy: 13.0 ± 0.6 kcal/mol
barrier: 60.6 ± 0.6 kcal/mol

reactant: OC([CH2:1]CBr)=[O:2].[CH:3]#[N:4]
product: O/C(=[CH:1]/CBr)[O:2][N:4]=[CH2:3]
bonds: broken C1–H5; formed O2–N4, H5–C3
reaction energy: 52.4 ± 0.6 kcal/mol
barrier: 69.1 ± 0.6 kcal/mol

reactant: C[OH:3].F[CH2:1][Br:2]
product: C[O:3][CH2:1]F.[BrH:2]
bonds: broken C1–Br2, O3–H4; formed C1–O3, Br2–H4
reaction energy: -5.5 ± 0.4 kcal/mol
barrier: 50.1 ± 0.4 kcal/mol

reactant: Br[CH2:1][F:2].C[OH:3]
product: C[O:3][CH2:1]Br.[FH:2]
bonds: broken C1–F2, O3–H4; formed C1–O3, F2–H4
reaction energy: -8.9 ± 0.3 kcal/mol
barrier: 64.8 ± 0.4 kcal/mol

reactant: Br[CH2:1][F:2].[CH3:3][OH:4]
product: Br[CH3:1].[CH2:3]=[O:4].[FH:2]
bonds: broken C1–F2, C3–H5, O4–H6; formed C1–H5, F2–H6
reaction energy: 2.3 ± 0.4 kcal/mol
barrier: 81.0 ± 0.4 kcal/mol

reactant: BrC[c:1]1scc[cH:2]1.C(=[CH2:3])[OH:4]
product: BrC[C@H:1]1SC=C[C@@H:2]1[CH2:3]C=[O:4]
bonds: broken O4–H5; formed C1–H5, C2–C3
reaction energy: -10.6 ± 0.7 kcal/mol
barrier: 35.9 ± 0.7 kcal/mol

reactant: BrC[c:1]1scc[cH:2]1.C(=[CH2:3])[OH:4]
product: BrC[C:1]1([CH2:3]C=[O:4])SC=C[CH2:2]1
bonds: broken O4–H5; formed C1–C3, C2–H5
reaction energy: -12.7 ± 0.7 kcal/mol
barrier: 37.6 ± 0.7 kcal/mol

reactant: BrCc1c[cH:1][cH:2]s1.C(=[CH2:3])[OH:4]
product: BrCC1=C[CH2:1][CH:2]([CH2:3]C=[O:4])S1
bonds: broken O4–H5; formed C1–H5, C2–C3
reaction energy: -12.8 ± 0.7 kcal/mol
barrier: 37.9 ± 0.7 kcal/mol

reactant: BrCc1c[cH:1][cH:2]s1.C=C[OH:3]
product: C=C[O:3][CH:2]1SC(CBr)=C[CH2:1]1
bonds: broken O3–H4; formed C1–H4, C2–O3
reaction energy: 2.2 ± 0.7 kcal/mol
barrier: 59.0 ± 0.7 kcal/mol